Computed reactions, easiest found (gas phase, electronic energies; reactants and products apart; closed-shell steps only; from a machine-learned potential)

reaction, barrier, reaction energy (kcal/mol)
CC1CCCC1.CN1CCC1=O>>CNCCC(=O)C1(C)CCCC1,79.9 ± 0.9,-9.7 ± 0.8
CP(C)C=N.[CH2-][S+](C)C>>C/N=C/P(C)C.CSC,33.1 ± 0.7,-49.2 ± 0.6
N=CC1=C=C(O)NCC1>>N=CC1=CC(=O)NCC1,14.6 ± 0.6,-54.9 ± 0.6
N=CC1=C=C(O)NCC1>>C=C.N=CC#CC(=N)O,50.9 ± 0.6,19.5 ± 0.6
N=CC1=C=C(O)NCC1>>C=C(C#CO)C=N.C=N,57.8 ± 0.6,38.4 ± 0.6
N=CC1=C=C(O)NCC1>>N=CC1=C=C=NCC1.O,64.0 ± 0.7,47.2 ± 0.7
C=C(C#N)/C(=C/C)CN>>CC1CC(C#N)=C1CN,41.8 ± 0.6,5.2 ± 0.6
C=C(C#N)/C(=C/C)CN>>C=C(C#N)[C-]1C[NH2+]C1C,65.0 ± 0.6,58.9 ± 0.6
C=C(C#N)/C(=C/C)CN>>C/C=C1\CNC1(C)C#N,79.0 ± 0.6,10.5 ± 0.6
C=C(C#N)/C(=C/C)CN>>C=C(C#N)/C=C/C.C=N,89.5 ± 0.6,21.1 ± 0.6
C=CC[C@@H](C)[C@@](N)(O)CC>>C=CCC(C)C(=O)CC.N,41.4 ± 0.7,5.1 ± 0.7
C=CC[C@@H](C)[C@@](N)(O)CC>>C=CCC(C)C(=N)CC.O,53.0 ± 0.7,11.2 ± 0.7
C/C=C(\S)C(C)(C)O>>CC(C=S)C(C)(C)O,54.9 ± 2.1,2.0 ± 0.6
C/C=C(\S)C(C)(C)O>>C=C(C)/C(S)=C/C.O,66.8 ± 0.6,13.9 ± 0.6
C/C=C(\S)C(C)(C)O>>C/C=C\S.CC(C)=O,83.3 ± 0.6,12.4 ± 0.6
C/C=C(\S)C(C)(C)O>>C.C/C=C(\S)C(C)=O,85.4 ± 0.6,4.4 ± 0.6
C/C=C(\S)C(C)(C)O>>C=CC(S)=C(C)C.O,85.9 ± 0.6,14.5 ± 0.6
C/C=C(\S)C(C)(C)O>>CC=C=C(C)C.OS,95.7 ± 0.6,50.0 ± 0.6